Calculated reactions (electronic energies, gas phase; from a machine-learned potential, ±0.5 kcal/mol)

COC(OCO)SCO

| product | barrier (kcal/mol) |
|---|---|
| C=O.COC(O)SCO | 51 |
| C=O.COC(S)OCO | 56 |
| CO.COC(=O)SCO | 77 |

C/C=C(\CO)OCO

| product | barrier (kcal/mol) |
|---|---|
| C=O.CCC(=O)CO | 36 |
| C/C=C(/O)CO.C=O | 49 |
| CCC1(OCO)CO1 | 61 |
| C[C@@H]1OCO[C@H]1CO | 74 |
| CC#CCO.OCO | 80 |
| CC=C=CO.OCO | 85 |